Calculated relative energies of isomers, kJ/mol (gas phase, no zero-point energy; best shapes found; from a machine-learned potential, ±3 kJ/mol)

isomer,energy
C=C/N=C1/COC(=O)N1,0
C=C/N=C1/COC(O)=N1,57
C=CNc1coc(O)n1,73
OC12CC=NC(=N1)CO2,303